[1,3] hydrogen shift, calculated reaction energy and barrier (gas phase, electronic energies; closed-shell steps only)

(reaction energy, barrier; kJ/mol)
OC(=S)[C@@]1(CCl)C[C@H]1F → O=C(S)[C@@]1(CCl)C[C@H]1F: -5 ± 3, 122 ± 3
C=C[C@@](N)(S)[Si@](C)(O)S → C=C[C@@]([NH3+])([S-])[Si@](C)(O)S: 57 ± 3, 123 ± 3
OC(=S)C1OCCC[SiH2]1 → O=C(S)C1OCCC[SiH2]1: -9 ± 3, 135 ± 3
OC1=NCOC=C1 → O=C1C=COCN1: -34 ± 2, 156 ± 2
B[SiH2]C1(CC)NS1 → [BH2-]=[SiH]C1(CC)[NH2+]S1: 143 ± 2, 205 ± 2
C/C(=C\Br)NO → C/C(CBr)=N\O: -66 ± 2, 206 ± 2
CC(C)(C)C#CC([SiH3])=S → CC(C)(C)C#CC(=[SiH2])S: 75 ± 3, 212 ± 9
O=C1NCNC1=O → O=C1NCN=C1O: 21 ± 2, 217 ± 2
NN1C=C(O)C2=C1C2O → N[N+]1=C2[C@@H](C([O-])=C1)[C@H]2O: -33 ± 3, 219 ± 3
OC(=S)C1OCCC[SiH2]1 → O/C(S)=C1\OCCC[SiH2]1: 38 ± 3, 233 ± 3
CC(/C=C/S)=C\SCO → C/C(=C\SCO)CC=S: 17 ± 3, 247 ± 3
C=C1CCC1(F)C(C)=S → C=C(S)C1(F)CCC1=C: 15 ± 3, 253 ± 3
C=C(O)P(C)Cl → CC(=O)P(C)Cl: -38 ± 2, 254 ± 2
C/N=C/CC(C)=C=COC → CN/C=C\C(C)=C=COC: -7 ± 3, 268 ± 3
N[C@@H](C=O)C[C@@]1(CCl)CN1 → N[C@@H](C=O)C[C@@]1([CH-]Cl)C[NH2+]1: 246 ± 3, 270 ± 3
C/N=C(\S)C(N)CN → CN/C(S)=C(/N)CN: 21 ± 2, 270 ± 2
COC(O)/N=C(\C)CS → COC(O)N/C(C)=C/S: 5 ± 3, 277 ± 3
CC1(N)CC(=O)OC=C1N → CC1(N)CC(=O)OCC1=N: -4 ± 3, 284 ± 3
CCC(F)(CC)N=C(C)C → C=C(C)NC(F)(CC)CC: 18 ± 3, 285 ± 3
CCC(N)(CS)OCNC → CCC([NH3+])([CH-]S)OCNC: 213 ± 3, 287 ± 3
CC(=O)C(C)CCC=N → C/C(O)=C(/C)CCC=N: 49 ± 3, 308 ± 3
C=C1P/C1=C(/C)CC → C=C1P=C1C(C)CC: -13 ± 2, 312 ± 9
CCNOC(C)=O → C=C(O)ONCC: 106 ± 2, 316 ± 2
CC(=O)ONCC1CCC1 → C=C(O)ONCC1CCC1: 103 ± 3, 317 ± 3
CCCOCO/C(F)=C/Cl → CCCOC[OH+]/C(F)=[C-]/Cl: 347 ± 3, 352 ± 3